Computed reactant, transition state and product (gas phase, electronic energies; machine-learned potential, ±0.06 eV)

N[C@@H]1C=NC2=CNC[C@@]21O → N/C=C/[N-]C1=C(O)C[NH+]=C1 (ring opening)

19
reactant, positions in Å
N -1.43 1.44 0.89
C -0.01 1.37 0.59
C 0.32 1.93 -0.80
N 0.53 1.07 -1.74
C 0.47 -0.18 -1.10
C 0.23 -1.45 -1.45
N 0.08 -2.25 -0.30
C -0.24 -1.32 0.82
C 0.51 -0.06 0.39
O 1.85 -0.05 0.88
H -1.98 1.20 0.08
H -1.68 2.40 1.14
H 0.55 1.86 1.38
H 0.28 2.99 -1.03
H 0.17 -1.90 -2.43
H -0.56 -3.02 -0.40
H -1.31 -1.12 0.87
H 0.11 -1.70 1.77
H 2.32 -0.77 0.44

19
transition state, 2.11 eV above the reactant
N -1.43 2.67 0.48
C -0.35 1.83 0.24
C 0.08 1.66 -1.10
N 0.54 0.56 -1.68
C 0.52 -0.53 -0.86
C 0.29 -1.81 -1.28
N 0.09 -2.67 -0.24
C 0.05 -1.90 1.02
C 0.45 -0.51 0.58
O 1.50 0.02 1.32
H -1.86 3.09 -0.33
H -1.36 3.30 1.26
H 0.24 1.61 1.11
H -0.15 2.47 -1.79
H 0.23 -2.16 -2.30
H -0.52 -3.46 -0.36
H -0.95 -1.96 1.45
H 0.77 -2.29 1.74
H 2.06 0.52 0.72

19
product, 1.56 eV relative to the reactant
N -1.06 3.35 0.25
C -0.67 1.99 0.01
C -0.02 1.61 -1.13
N 0.20 0.36 -1.63
C 0.23 -0.66 -0.76
C 0.02 -2.01 -1.13
N 0.11 -2.87 -0.12
C 0.47 -2.16 1.09
C 0.57 -0.76 0.60
O 0.97 0.21 1.41
H -0.75 3.95 -0.50
H -0.65 3.72 1.10
H -1.23 1.26 0.60
H 0.31 2.41 -1.78
H -0.20 -2.35 -2.13
H 0.10 -3.87 -0.22
H -0.30 -2.28 1.85
H 1.42 -2.54 1.48
H 0.70 1.07 0.99

Bond lengths, start to saddle to product (Å; atoms in order): C2–C9 1.53, 2.50, 3.08